Computed reactant, transition state and product (electronic energies, gas phase; from a machine-learned potential, ±0.7 kcal/mol)

C=C(Cl)CN(OC)OC → C=C(Cl)/C=N/OC.CO (loss of methanol)

Start (Å)
C -1.973 0.633 -2.100
C -0.830 -0.005 -1.878
Cl -0.631 -1.655 -2.386
C 0.365 0.598 -1.217
N 0.630 -0.053 0.069
O -0.431 0.381 0.928
C -1.089 -0.771 1.437
O 1.787 0.618 0.522
C 2.300 -0.075 1.647
H -2.801 0.162 -2.606
H -2.079 1.653 -1.761
H 0.201 1.665 -1.059
H 1.254 0.445 -1.826
H -1.533 -1.358 0.633
H -1.871 -0.390 2.088
H -0.403 -1.399 2.006
H 2.475 -1.123 1.403
H 1.617 0.004 2.492
H 3.238 0.416 1.891

Saddle point (Å), 50.7 kcal/mol above the start
C -1.927 -0.080 -2.061
C -0.642 -0.419 -2.035
Cl -0.053 -1.702 -3.052
C 0.394 0.254 -1.208
N 0.912 -0.554 -0.197
O -0.202 0.902 1.087
C -1.417 0.605 1.703
O 2.132 -0.131 0.102
C 2.486 -0.589 1.410
H -2.633 -0.583 -2.704
H -2.273 0.722 -1.427
H -0.146 0.970 -0.380
H 1.148 0.813 -1.757
H -2.033 -0.071 1.097
H -1.981 1.524 1.892
H -1.237 0.136 2.674
H 2.313 -1.659 1.484
H 1.853 -0.047 2.117
H 3.533 -0.344 1.538

Product (Å), -25.6 kcal/mol from the start
C -1.449 0.082 -1.976
C -0.291 -0.479 -2.323
Cl -0.189 -1.540 -3.693
C 0.998 -0.288 -1.652
N 1.034 0.062 -0.423
O -1.189 0.825 1.355
C -1.850 -0.355 1.767
O 2.336 0.234 0.010
C 2.318 0.558 1.398
H -2.350 -0.134 -2.527
H -1.492 0.756 -1.132
H -0.437 0.559 0.810
H 1.914 -0.456 -2.209
H -2.210 -0.941 0.916
H -2.706 -0.057 2.365
H -1.206 -0.991 2.379
H 1.895 -0.262 1.976
H 1.746 1.467 1.573
H 3.357 0.708 1.671

Changing bonds at start, saddle and product (Å; atoms numbered as listed): C4–H12 1.09, 1.22, 2.97; N5–O6 1.43, 2.24, 2.95; O6–H12 2.45, 1.47, 0.97